Easiest reactions found, calculated (electronic energies, gas phase; reactants and products apart; machine-learned potential, ±0.8 kcal/mol)

Start: CCCC(=O)Cl.CNC(C)(S)Br
→ CCCC(=O)SC(C)(Br)NC.Cl: Ea = 29.8 kcal/mol   energy change -3.5 kcal/mol

Start: O=C=C1CNS1.OC/N=N\C=S
→ [O-]C1=C2CN[S+]2N(C=S)N1CO: Ea = 1.4 kcal/mol   energy change -46.0 kcal/mol  ([3+2] cycloaddition)
→ O=C1SC=NN(CO)C12CNS2: Ea = 4.2 kcal/mol   energy change -72.4 kcal/mol  ([4+2] cycloaddition)
→ O=C(C1CNS1)N(CO)N=C=S: Ea = 23.2 kcal/mol   energy change -65.8 kcal/mol  (addition)